Lowest calculated barriers found (gas phase, electronic energies; reactants and products apart; closed-shell steps only; from a machine-learned potential)

reactant: CN(S)C#CN.NC(=S)SSS
product: CN(S)C([C]N)SC(=N)SSS
reaction energy: -9 ± 4 kJ/mol
barrier: 47 ± 4 kJ/mol

reactant: CN(S)C#CN.NC(=S)SSS
product: CN(S)C(=C=N)C(N)(S)SSS
reaction energy: -68 ± 4 kJ/mol
barrier: 109 ± 4 kJ/mol

reactant: C=C(C)C(O)(CCCO)OC
product: C=C(C)C(=O)CCCO.CO
reaction energy: 30 ± 2 kJ/mol
barrier: 185 ± 2 kJ/mol

reactant: C=C(C)C(O)(CCCO)OC
product: C=O.CC(C)=C(O)CCCO
reaction energy: 62 ± 2 kJ/mol
barrier: 197 ± 2 kJ/mol

reactant: C=C(C)C(O)(CCCO)OC
product: C=C(C)/C(O)=C/CCO.CO
reaction energy: 61 ± 2 kJ/mol
barrier: 277 ± 2 kJ/mol

reactant: C=C(C)C(O)(CCCO)OC
product: C=CCC(O)(OC)C(=C)C.O
reaction energy: 49 ± 2 kJ/mol
barrier: 293 ± 2 kJ/mol

reactant: C[Si](C)(Cl)Cc1ccccc1
product: C[Si](C)(Cl)/C=C1/C=CC=CC1
reaction energy: 134 ± 3 kJ/mol
barrier: 388 ± 3 kJ/mol

reactant: C[Si](C)(Cl)Cc1ccccc1
product: C.C/[Si](Cl)=C\c1ccccc1
reaction energy: 223 ± 3 kJ/mol
barrier: 390 ± 3 kJ/mol

reactant: C[Si](C)(Cl)Cc1ccccc1
product: C[Si@@]1(Cl)CC2=CCC=C[C@@H]2C1
reaction energy: 100 ± 3 kJ/mol
barrier: 391 ± 3 kJ/mol

reactant: N[C@@H]1O[C@H]2C[C@@H]12
product: N/C=C/CC=O
reaction energy: -118 ± 2 kJ/mol
barrier: 112 ± 2 kJ/mol

reactant: N[C@@H]1O[C@H]2C[C@@H]12
product: C1=CC1.NC=O
reaction energy: 60 ± 2 kJ/mol
barrier: 228 ± 2 kJ/mol

reactant: N[C@@H]1O[C@H]2C[C@@H]12
product: NC(O)C1C=C1
reaction energy: 51 ± 2 kJ/mol
barrier: 319 ± 2 kJ/mol